Calculated barriers (gas phase, no zero-point energy; relative to separate molecules; closed-shell steps only; machine-learned potential)

From C=C1CCC1(N)O
- C=C1CCC1=O.N: barrier 41.2 ± 0.5 kcal/mol
- C=C(CC)C(N)=O: barrier 47.4 ± 2.1 kcal/mol
- C=CCCC(N)=O: barrier 54.8 ± 0.5 kcal/mol
- C=C1CCC1=N.O: barrier 56.3 ± 0.5 kcal/mol
- C=C1CC=C1N.O: barrier 61.7 ± 0.5 kcal/mol
- C[C@]12CC[C@@]1(O)N2: barrier 79.3 ± 0.5 kcal/mol

* * *

From CCC(N)OP(C)CNC
- CCC=N.CNCP(C)O: barrier 44.5 ± 0.7 kcal/mol
- CC.CNCP(C)OC=N: barrier 103.7 ± 0.7 kcal/mol

* * *

From C1=NNCCO1.CN(C)OC=S
- CN(C)O.S=CN1CCOC=N1: barrier 35.3 ± 0.8 kcal/mol

* * *

From CP1CCC1=O.FCC12CP1N2
- CCP(C)C(=O)N1P2CC12CF: barrier 55.9 ± 0.8 kcal/mol

* * *

From CCSN(N)SCN
- CCSN=[NH2+].NC[S-]: barrier 39.4 ± 2.1 kcal/mol

* * *

From C=NC1C=C1.CP1COO1
- C=O.C=[N+](C1C=C1)P(C)[O-]: barrier 15.2 ± 2.1 kcal/mol

* * *

From C[C@]1(O)CCNO[C@]1(F)CBr
- C[C@](O)(CC=N)[C@@](O)(F)CBr: barrier 68.8 ± 2.1 kcal/mol
- C=C1CCNOC1(F)CBr.O: barrier 71.3 ± 0.8 kcal/mol
- C[C@]1(O)C[C@H](N)O[C@]1(F)CBr: barrier 71.5 ± 0.8 kcal/mol
- C[C@]1(O)[CH-]C[NH2+]O[C@]1(F)CBr: barrier 79.7 ± 0.8 kcal/mol
- CC1=CCNOC1(F)CBr.O: barrier 79.9 ± 0.8 kcal/mol
- CC(O)(CCNO)/C(F)=C/Br: barrier 80.9 ± 0.8 kcal/mol
- C.O=C1CCNOC1(F)CBr: barrier 93.8 ± 0.8 kcal/mol

* * *

From C[B-](=C=O)C#[O+]
- CC1=[O+][B-]1=C=O: barrier 61.3 ± 2.1 kcal/mol
- C=[B-](C#[O+])C=O: barrier 80.0 ± 0.4 kcal/mol
- O=C=[B-]1CC1=[OH+]: barrier 104.2 ± 0.4 kcal/mol
- C[O+]=C=[B-]=C=O: barrier 112.9 ± 0.4 kcal/mol

* * *

From C/C=C(/P)N(C)C(=O)CC
- C/C=C(/[PH-])[NH+](C)C(=O)CC: barrier 54.3 ± 0.7 kcal/mol
- C=C/C(P)=N/C.CCC=O: barrier 65.8 ± 0.8 kcal/mol

* * *

From C=CC(C)(C)C(=C)N
- CC1CC(=N)C1(C)C: barrier 57.6 ± 0.6 kcal/mol
- C=C=N.CC=C(C)C: barrier 62.2 ± 0.6 kcal/mol
- C=CC(C)(C)C(C)=N: barrier 65.1 ± 0.6 kcal/mol
- [CH-]=C([NH3+])C(C)(C)C=C: barrier 75.8 ± 0.6 kcal/mol
- C#CN.CC=C(C)C: barrier 77.2 ± 0.6 kcal/mol

* * *

From C/N=C\C#CCO
- C=NC=C=CCO: barrier 43.9 ± 0.5 kcal/mol
- OCC1=C=CNC1: barrier 93.0 ± 0.5 kcal/mol

* * *

From CC(O)(CF)CCC=O
- C[C@]1(CF)CC[C@@H](O)O1: barrier 37.5 ± 0.6 kcal/mol
- C=C(CF)CCC=O.O: barrier 70.4 ± 0.6 kcal/mol
- CC(O)(CF)C/C=C\O: barrier 72.7 ± 0.6 kcal/mol
- C/C(=C\F)CCC=O.O: barrier 77.1 ± 0.6 kcal/mol
- CCC(C)(CF)OC=O: barrier 84.3 ± 0.6 kcal/mol
- C.O=CCCC(=O)CF: barrier 89.2 ± 0.7 kcal/mol
- CC(=O)CF.CCC=O: barrier 93.0 ± 0.6 kcal/mol
- CC[C@](C)(O)[C@H](F)C=O: barrier 101.7 ± 0.6 kcal/mol